Computed reactions, easiest found (gas phase, no zero-point energy; machine-learned potential)

Start: C=C(C)/C=C(/C)C#N

| product | reaction energy (kJ/mol) | barrier (kJ/mol) |
|---|---|---|
| CC1=CC(C)(C#N)C1 | +40 ± 2 | 193 ± 2 |
| C=C=CC(C)=C=NC | +196 ± 2 | 398 ± 9 |